Isomers by computed energy, eV (gas phase, no zero-point energy; best shapes found; machine-learned potential, ±0.02 eV)

N#CCN[SiH]=O  0.00
O=C=N[SiH]1CN1  0.28
N#CO[SiH]1CN1  1.31
[CH2-]/[NH+]=[SiH]\OC#N  1.80

---

CCC1=C(PBr)C[SiH](C)O1  0.00
CCC(=O)[C@@]1(PBr)C[Si@@H]1C  1.86
C/C=C(\O)[C@@]1(PBr)C[Si@@H]1C  2.47
CC/C(O)=C(/C=[SiH]/C)PBr  2.77